[R]c1ccccn1 with fluoride: computed barriers for 5 substituents R (gas phase, electronic energies; relative to the pair in contact; closed-shell steps only; lowest routes found; ±0.6 kcal/mol)

R = hydroxymethyl: OCc1ccccn1.[F-] → F.N#C/C=C\C=[C-]\CO

barrier, kcal/mol
OCc1ccccn1.[F-] → F.N#C/C=C\C=[C-]\CO: 75
Brc1ccccn1.[F-] → F.N#C/C=C\C=[C-]\Br: 63
[F-].[SiH3]c1ccccn1 → F.N#C/C=C\C=[C-]\[SiH3]: 67
CSc1ccccn1.[F-] → CS/[C-]=C/C=C\C#N.F: 62
N#Cc1ccccn1.[F-] → F.N#C/[C-]=C/C=C\C#N: 59